Calculated reaction energies (electronic energies, gas phase; products apart; ±0.6 kcal/mol)

Start: CC(=O)/C=C1/C=NCN1

| product | reaction energy (kcal/mol) |
|---|---|
| C/C(O)=C/C1=NCN=C1 | 0.2 |
| C/C(O)=C/c1cnc[nH]1 | -6.1 |
| C=C(O)/C=C1/C=NCN1 | 17.4 |
| C.O=C=CC1=NCN=C1 | 26.4 |